Calculated relative energies of isomers, eV (electronic energies, gas phase; best shapes found; ±0.02 eV)

C=C1C[SiH](N)C1=C=O < C=C(C)/C(C#[O+])=[Si-]/N < C=C(C)C(=C=O)[SiH]=N < C#CC[SiH](N)C#CO
0.00, 0.23, 1.05, 1.83

CNCOC(C)=O < CC1(O)CNCO1 < CC(=O)CNCO < CN1COC1(C)O < C=C(O)OCNC
0.00, 0.33, 0.52, 1.10, 1.16

C=C([O-])OCC(F)(F)F < C=C([O-])COC(F)(F)F < C=C(O)[CH-]OC(F)(F)F < [CH-]=C(O)COC(F)(F)F
0.00, 0.19, 1.39, 1.96

CN1N2CNN(C2)C1(C)C < CN1CN=NC(C)(C)N1C < C=NC/N=N\C(C)(C)NC < C=C(C)N(C)N(C)CN=N
0.00, 0.19, 0.31, 0.89

N[C@@H]1OC[C@@H](N)O1 < NC1OCCNO1 < N=COCCNO < C=CNOC(N)O < N=CONCCO
0.00, 1.64, 1.90, 1.91, 1.95

CC1(C)OCCCS1 < CC1CSCCCO1 < CC(C)SCCC=O < C=CCSC(C)(C)O < C=C(C)SCCCO < C=C(C)OCCCS < CC(C)OCCC=S < C[C-](C)[S+]1CCCO1
0.00, 0.18, 0.21, 0.48, 0.65, 0.68, 0.86, 2.00

C=CB1OC1C < C=C[BH-](C)C#[O+] < C=CBC(C)=O < C=CBC(=C)O < CC(=O)B1CC1
0.00, 0.29, 0.73, 0.84, 1.23

CC(=C=O)NC(=O)C(C)Br < CO/C(CBr)=N\C(C)=C=O < CO/C(=C\Br)NC(C)=C=O < CO/C(=C\Br)[NH+]=C=C(C)[O-] < C[OH+]/C(=C\Br)[N-]C(C)=C=O
0.00, 1.15, 1.81, 2.79, 4.15

CC(C)C(=O)F < C/C=C(\F)OC < [CH2-]/[O+]=C(/F)CC
0.00, 1.52, 3.78

C/C([O-])=C\N(C)C < [CH2-]/C(O)=C\N(C)C < C/C(O)=[C-]\N(C)C
0.00, 1.27, 1.51